Lowest calculated barriers found (electronic energies, gas phase; reactants and products apart; from a machine-learned potential, ±0.6 kcal/mol)

C=COC.ClC/C=C/c1ccncc1

| product | barrier (kcal/mol) | reaction energy (kcal/mol) |
|---|---|---|
| COCCC(/C=C\Cl)c1ccncc1 | 39.7 | -18.5 |


CCCC1(S)OC1=O

| product | barrier (kcal/mol) | reaction energy (kcal/mol) |
|---|---|---|
| CCCC(=S)C(=O)O | 8.6 | -26.1 |
| CCCC(=O)S.[C-]#[O+] | 24.7 | -21.2 |


C#[N+][O-].FC/C=C/CCl

| product | barrier (kcal/mol) | reaction energy (kcal/mol) |
|---|---|---|
| FC[C@@H]1C=NO[C@H]1CCl | 11.6 | -46.4 |
| C=[N+]([O-])C(/C=C/F)CCl | 38.3 | -20.9 |
| C=CC(CCl)O/N=C\F | 41.0 | -25.6 |
| C=NO/C(=C\CF)CCl | 44.6 | -23.9 |
| FC/C=C/CO/N=C\Cl | 53.8 | -23.7 |
| [CH]N(O)/C(=C\CF)CCl | 77.4 | +11.8 |